Isomers, calculated energies in kcal/mol (gas phase, no zero-point energy; best shapes found)

| isomer | energy |
|---|---|
| C=C1C(O)=NOC1(C)O | 0.0 |
| C=C(C(C)=O)/C(O)=N\O | 7.2 ± 0.6 |
| C=C(O)C(=C)/C(O)=N\O | 17.4 ± 0.6 |
| C=C(C(C)=O)C(O)N=O | 24.3 ± 0.6 |

---

| isomer | energy |
|---|---|
| C1[SiH2]S1 | 0.0 |
| [SiH3]C=S | 22.3 ± 0.2 |
| [SiH2]=CS | 37.6 ± 0.2 |

---

| isomer | energy |
|---|---|
| CC(=O)[C@@H]1CC[C@@H](C(N)=O)C1=O | 0.0 |
| CC(=O)C1CCC(C(N)=O)=C1O | 0.5 ± 0.8 |
| CC(=O)[C@@H]1CC[C@@H](C(=N)O)C1=O | 14.2 ± 0.8 |
| CC(=O)C(=C=O)CCCC(N)=O | 17.2 ± 0.8 |
| CC(=O)/C=C/CC(C=O)C(N)=O | 23.5 ± 0.8 |
| CC(=O)[C@@H]1CC[C@@]1(C=O)C(N)=O | 25.8 ± 0.8 |

---

| isomer | energy |
|---|---|
| C=C(C)/C=N\[SiH3] | 0.0 |
| [C-]#[N+]C(C)C[SiH3] | 11.0 ± 0.4 |
| C=C(C)/N=C\[SiH3] | 15.9 ± 0.4 |
| CC1=NC1C[SiH3] | 26.6 ± 0.4 |
| CC1(C[SiH3])C=N1 | 31.2 ± 0.4 |